Computed reactions, easiest found (electronic energies, gas phase; products apart; closed-shell steps only; ±2 kJ/mol)

**FC(F)C(F)CCl**
- FCC(Cl)C(F)F: reaction energy 3 kJ/mol, barrier 279 kJ/mol
- F.FC(F)/C=C/Cl: reaction energy 56 kJ/mol, barrier 284 kJ/mol  (loss of hydrogen fluoride)
- C=C(F)C(F)F.Cl: reaction energy 77 kJ/mol, barrier 296 kJ/mol  (loss of hydrogen chloride)
- F.F/C=C(\F)CCl: reaction energy 97 kJ/mol, barrier 315 kJ/mol  (loss of hydrogen fluoride)
- F.F/C=C(/F)CCl: reaction energy 99 kJ/mol, barrier 316 kJ/mol  (loss of hydrogen fluoride)
- F.FC(F)=CCCl: reaction energy 67 kJ/mol, barrier 323 kJ/mol  (loss of hydrogen fluoride)
- CC(F)(Cl)C(F)F: reaction energy -12 kJ/mol, barrier 366 kJ/mol
- FC(F)(F)CCCl: reaction energy -66 kJ/mol, barrier 395 kJ/mol


**CC(=O)CC(F)CN**
- C[C@]1(O)C[C@@H](F)CN1: reaction energy -6 kJ/mol, barrier 159 kJ/mol
- CC(=O)/C=C/CN.F: reaction energy 61 kJ/mol, barrier 236 kJ/mol  (loss of hydrogen fluoride)
- CC(=O)C/C=C\N.F: reaction energy 35 kJ/mol, barrier 254 kJ/mol  (loss of hydrogen fluoride)
- CC(=O)C/C=C/N.F: reaction energy 49 kJ/mol, barrier 263 kJ/mol  (loss of hydrogen fluoride)
- C/C(O)=C/C(F)CN: reaction energy 34 kJ/mol, barrier 285 kJ/mol  ([1,3] hydrogen shift)
- C=C(C)O.N/C=C\F: reaction energy 144 kJ/mol, barrier 292 kJ/mol
- CC(=O)NCC(C)F: reaction energy -62 kJ/mol, barrier 312 kJ/mol